Calculated reactions, lowest barriers found (gas phase, electronic energies; from a machine-learned potential)

Start: C=C[C@@H]1C[C@@H]([SiH3])C1

| product | reaction energy (kcal/mol) | barrier (kcal/mol) | kind |
|---|---|---|---|
| C=C([SiH3])C/C=C\C | -5 ± 1 | 55 ± 2 |  |

Start: C/C(F)=C(\C=C=S)N(C)C

| product | reaction energy (kcal/mol) | barrier (kcal/mol) | kind |
|---|---|---|---|
| C=C(F)/C(=C\C=S)N(C)C | -10 ± 1 | 35 ± 1 | [1,5] hydrogen shift |
| CN(C)C1=CC(=S)CC1F | -36 ± 1 | 78 ± 1 |  |